Computed reactions and their energies (gas phase, no zero-point energy; reactants and products apart; closed-shell steps only; machine-learned potential, ±0.6 kcal/mol)

C/C=C\[SiH2]C(C)N
- C=CN.CCC=[SiH2]: energy change 44.4 kcal/mol
- C=CC=[SiH2].CCN: energy change 43.9 kcal/mol

* * *

CC(O)=C1CC1.ON1C(=S)C1S
- CC(=O)C1([C@@]2(S)[C@@H](S)N2O)CC1: energy change -51.3 kcal/mol  (addition)

* * *

C/N=N/OOC.C=CC(O)CCl
- C=NN(CCC(O)CCl)OOC: energy change -10.8 kcal/mol  (addition)

* * *

CC(C)SC1CC1
- C=CCSC(C)C: energy change -5.9 kcal/mol
- C=CC.SC1CC1: energy change 25.2 kcal/mol  (loss of propene)

* * *

O/N=C1\CCCC=C1S
- ON[C@@]12CCC[C@@H]1C2=S: energy change 37.4 kcal/mol
- O/N=C1\CCCCC1=S: energy change 4.4 kcal/mol  ([1,3] hydrogen shift)
- ONC1=C(S)C=CCC1: energy change 14.1 kcal/mol  ([1,5] hydrogen shift)
- CCC/C=C(/S)C#[N+][O-]: energy change 34.1 kcal/mol
- C=C(N=O)/C(S)=C\CC: energy change 41.1 kcal/mol

* * *

C[BH2-]C1CCC1=[N+](C)C
- B[C@@H]1CC[C@@]1(C)N(C)C: energy change -2.8 kcal/mol  ([1,3] shift of a group)
- BC.C=CC(=C)N(C)C: energy change 11.8 kcal/mol
- CB[C@@H]1CC[C@H]1N(C)C: energy change -14.2 kcal/mol